Calculated start, saddle point and product (electronic energies, gas phase; machine-learned potential, ±1.4 kcal/mol)

C=C1[SiH2][C@]2(F)[C@@H](Cl)C1=NN2S → C=C1[SiH2][C@@](F)(N=S)[C@@H](Cl)C1=N

17
reactant, positions in Å
C 1.477 1.927 1.422
C 0.841 0.982 0.737
Si 0.781 -0.932 0.697
C -0.377 -1.011 -0.934
F -0.400 -2.119 -1.697
C 0.163 0.264 -1.537
Cl -0.620 0.802 -3.026
C -0.258 1.035 -0.273
N -1.430 0.621 0.166
N -1.752 -0.506 -0.622
S -2.890 -1.540 0.068
H 1.231 2.973 1.300
H 2.251 1.673 2.132
H 2.053 -1.622 0.419
H 0.097 -1.459 1.890
H 1.237 0.271 -1.696
H -2.304 -1.750 1.267

17
transition state, 30.6 kcal/mol above the reactant
C 1.189 1.548 1.788
C 0.671 0.740 0.868
Si 0.724 -1.174 0.550
C -0.381 -1.012 -1.090
F -0.321 -2.039 -1.967
C 0.222 0.311 -1.543
Cl -0.440 1.001 -3.023
C -0.258 0.972 -0.256
N -1.529 0.695 -0.074
N -1.805 -0.603 -0.879
S -2.483 -1.423 0.524
H 0.994 2.613 1.784
H 1.821 1.158 2.573
H 2.063 -1.532 0.040
H 0.361 -2.009 1.697
H 1.305 0.297 -1.631
H -2.032 0.071 0.953

17
product, -42.2 kcal/mol relative to the reactant
C 0.978 1.458 1.844
C 0.532 0.620 0.900
Si 0.803 -1.218 0.753
C -0.294 -1.334 -0.831
F 0.122 -2.258 -1.758
C -0.169 0.085 -1.421
Cl -1.318 0.362 -2.723
C -0.258 1.091 -0.284
N -0.939 2.155 -0.403
N -1.609 -1.502 -0.338
S -2.501 -2.712 -0.786
H 0.796 2.526 1.793
H 1.547 1.107 2.694
H 2.188 -1.582 0.407
H 0.295 -2.032 1.866
H 0.829 0.146 -1.861
H -0.902 2.701 0.457

Bond lengths, start to saddle to product (Å; atoms in order): N9–N10 1.41, 1.55, 3.72; S11–H17 1.35, 1.62, 5.78; N9–H17 2.76, 1.30, 1.02


N#C[C@@]1(C=O)P[SiH2][C@H]1N → NC1[SiH2]PN=C=C1C=O ([1,3] shift of a group)

16
reactant, positions in Å
N 3.047 0.845 0.281
C 1.895 0.739 0.248
C 0.444 0.682 0.174
C -0.168 1.783 1.013
O -1.248 1.667 1.536
P -0.195 1.092 -1.616
Si -1.595 -0.513 -0.818
C -0.206 -0.705 0.475
N 0.756 -1.773 0.212
H 0.416 2.715 1.074
H 0.644 0.122 -2.218
H -1.771 -1.696 -1.684
H -2.899 0.003 -0.372
H -0.501 -0.757 1.520
H 0.993 -1.834 -0.771
H 0.358 -2.666 0.472

16
transition state, 53.4 kcal/mol above the reactant
N 2.350 1.073 -1.007
C 1.418 0.850 -0.286
C 0.412 0.587 0.661
C -0.002 1.644 1.553
O -0.904 1.512 2.366
P 0.056 1.102 -1.887
Si -1.332 -0.492 -0.994
C -0.309 -0.734 0.581
N 0.644 -1.851 0.605
H 0.558 2.589 1.466
H 0.760 0.259 -2.781
H -1.546 -1.698 -1.825
H -2.613 0.204 -0.762
H -0.942 -0.787 1.468
H 1.267 -1.818 -0.194
H 0.155 -2.735 0.558

16
product, 14.2 kcal/mol relative to the reactant
N 1.600 0.963 -1.263
C 1.192 1.039 -0.120
C 0.419 0.655 0.896
C 0.045 1.468 2.040
O -0.813 1.141 2.835
P 0.243 0.962 -2.445
Si -1.176 -0.290 -1.115
C -0.261 -0.661 0.536
N 0.684 -1.780 0.512
H 0.587 2.420 2.143
H 0.767 -0.124 -3.180
H -1.554 -1.517 -1.850
H -2.378 0.526 -0.857
H -0.995 -0.835 1.326
H 1.402 -1.624 -0.187
H 0.209 -2.636 0.254

Bond lengths, start to saddle to product (Å; atoms in order): C3–P6 1.95, 2.62, 3.36; N1–P6 3.76, 2.46, 1.80